Easiest reactions found, calculated (gas phase, no zero-point energy; products apart)

From CSC([SiH3])N=C=C(S)CF

| product | barrier (kcal/mol) | reaction energy (kcal/mol) |
|---|---|---|
| C=S.FC/C(S)=C\N=C\[SiH3] | 40.8 ± 0.7 | 19.9 ± 0.7 |
| CS[C@@H]([SiH3])/N=C1\S[C@@H]1CF | 45.7 ± 0.7 | -4.9 ± 0.7 |
| CS[C@@H]([SiH3])/N=C1\S[C@H]1CF | 46.8 ± 0.7 | -3.8 ± 0.7 |
| CSC([SiH3])[NH+]=C=C([S-])CF | 46.8 ± 0.7 | 15.1 ± 0.7 |
| CSC([SiH3])/N=C/C(=S)CF | 55.9 ± 2.1 | -8.4 ± 0.7 |
| CSC([SiH3])/N=C\C(=S)CF | 57.7 ± 0.7 | -2.4 ± 0.7 |